Lowest calculated barriers found (gas phase, no zero-point energy; reactants and products apart; from a machine-learned potential)

Reactant: CN([SiH3])CC(O)Cl
Product: CN([SiH3])CC=O.Cl
Reaction energy: 12 ± 1 kcal/mol
Barrier: 36 ± 1 kcal/mol

Reactant: CN([SiH3])CC(O)Cl
Product: CN1CC(Cl)O[SiH2]1.[H][H]
Reaction energy: -11 ± 1 kcal/mol
Barrier: 47 ± 1 kcal/mol

Reactant: CN([SiH3])CC(O)Cl
Product: CN([SiH3])/C=C/O.Cl
Reaction energy: 18 ± 1 kcal/mol
Barrier: 48 ± 1 kcal/mol

Reactant: CN([SiH3])CC(O)Cl
Product: CN(CCO)[SiH2]Cl
Reaction energy: -39 ± 1 kcal/mol
Barrier: 58 ± 1 kcal/mol

Reactant: CN([SiH3])CC(O)Cl
Product: CN(C)[SiH3].O=CCl
Reaction energy: 13 ± 1 kcal/mol
Barrier: 81 ± 2 kcal/mol

Reactant: COC(O)(C#N)COC(F)(F)F
Product: CO.N#CC(=O)COC(F)(F)F
Reaction energy: 17 ± 1 kcal/mol
Barrier: 45 ± 1 kcal/mol

Reactant: COC(O)(C#N)COC(F)(F)F
Product: COC(=O)COC(F)(F)F.[C-]#[NH+]
Reaction energy: 14 ± 1 kcal/mol
Barrier: 46 ± 1 kcal/mol

Reactant: COC(O)(C#N)COC(F)(F)F
Product: COC(O)(CC#N)OC(F)(F)F
Reaction energy: -11 ± 1 kcal/mol
Barrier: 65 ± 1 kcal/mol

Reactant: COC(O)(C#N)COC(F)(F)F
Product: C=O.N=C=C(O)COC(F)(F)F
Reaction energy: 42 ± 1 kcal/mol
Barrier: 68 ± 1 kcal/mol

Reactant: COC(O)(C#N)COC(F)(F)F
Product: COC(O)(C#N)CF.O=C(F)F
Reaction energy: 13 ± 1 kcal/mol
Barrier: 80 ± 1 kcal/mol

Reactant: COC(O)(C#N)COC(F)(F)F
Product: COC(=O)C#N.COC(F)(F)F
Reaction energy: 2 ± 1 kcal/mol
Barrier: 98 ± 1 kcal/mol

Reactant: O=CCN(O)CBr
Product: ON1COC(Br)C1
Reaction energy: -1 ± 1 kcal/mol
Barrier: 33 ± 1 kcal/mol

Reactant: O=CCN(O)CBr
Product: O=CCN(Br)CO
Reaction energy: -10 ± 1 kcal/mol
Barrier: 53 ± 1 kcal/mol

Reactant: O=CCN(O)CBr
Product: C=NCBr.O=CO
Reaction energy: -29 ± 1 kcal/mol
Barrier: 58 ± 1 kcal/mol

Reactant: O=CCN(O)CBr
Product: O.O=C/C=N/CBr
Reaction energy: -19 ± 1 kcal/mol
Barrier: 61 ± 1 kcal/mol

Reactant: O=CCN(O)CBr
Product: C=CO.O/N=C/Br
Reaction energy: 22 ± 1 kcal/mol
Barrier: 62 ± 1 kcal/mol

Reactant: O=CCN(O)CBr
Product: O.O=CC/N=C/Br
Reaction energy: -18 ± 1 kcal/mol
Barrier: 66 ± 1 kcal/mol

Reactant: O=CCN(O)CBr
Product: O/C=C/N(O)CBr
Reaction energy: 9 ± 1 kcal/mol
Barrier: 69 ± 1 kcal/mol

Reactant: BrC#CC1=NS[C]1.CC1CP(C)O1
Product: C[C@@H]1CP(C[C@@]23SN2C3=C=CBr)O1
Reaction energy: -57 ± 1 kcal/mol
Barrier: 49 ± 2 kcal/mol